Calculated start, saddle point and product (electronic energies, gas phase; ±0.6 kcal/mol)

CCC(C)(S)C(=N)[SiH3] → C=C(CC)C(=N)[SiH3].S (loss of hydrogen sulfide)

21
reactant, positions in Å
C 1.525 0.183 1.980
C 0.976 -0.352 0.666
C -0.120 0.500 0.007
C 0.341 1.931 -0.237
S -1.619 0.608 1.067
C -0.518 -0.189 -1.294
N -0.066 0.295 -2.390
Si -1.664 -1.702 -1.281
H 2.239 -0.525 2.398
H 2.041 1.129 1.840
H 0.732 0.335 2.709
H 1.784 -0.432 -0.065
H 0.589 -1.365 0.813
H 0.572 2.417 0.707
H -0.434 2.502 -0.746
H 1.222 1.929 -0.876
H -1.518 -0.605 1.627
H -0.365 -0.261 -3.191
H -3.073 -1.292 -1.400
H -1.490 -2.536 -0.076
H -1.289 -2.485 -2.477

21
transition state, 61.6 kcal/mol above the reactant
C 1.842 0.012 1.712
C 1.371 -0.454 0.343
C 0.409 0.444 -0.360
C 0.281 1.819 -0.091
S -1.771 0.535 1.387
C -0.431 -0.134 -1.434
N -0.490 0.538 -2.530
Si -1.466 -1.706 -1.169
H 2.525 -0.722 2.135
H 2.373 0.962 1.656
H 0.993 0.128 2.383
H 2.229 -0.544 -0.336
H 0.943 -1.455 0.409
H -0.693 1.788 0.671
H -0.121 2.400 -0.915
H 1.063 2.291 0.492
H -2.905 0.420 2.105
H -1.085 0.070 -3.215
H -2.881 -1.309 -1.180
H -1.109 -2.430 0.060
H -1.208 -2.568 -2.345

21
product, +19.1 kcal/mol relative to the reactant
C 2.224 0.140 1.499
C 1.309 -0.461 0.446
C 0.510 0.539 -0.347
C 0.525 1.857 -0.127
S -2.064 0.218 1.796
C -0.350 -0.002 -1.436
N -0.494 0.708 -2.500
Si -1.282 -1.656 -1.330
H 2.786 -0.643 2.003
H 2.936 0.833 1.052
H 1.651 0.680 2.252
H 1.899 -1.058 -0.258
H 0.621 -1.166 0.921
H -2.365 1.271 1.031
H -0.072 2.513 -0.743
H 1.130 2.300 0.651
H -3.346 -0.004 2.106
H -1.118 0.253 -3.169
H -2.725 -1.354 -1.342
H -0.955 -2.489 -0.161
H -0.949 -2.399 -2.563

Changing bonds at start, saddle and product (Å; atoms numbered as listed): C3-S5 1.84, 2.79, 3.36; C4-H14 1.09, 1.24, 3.17; S5-H14 2.86, 1.80, 1.34


CCCC(C)(OC)SN → CCC/C(C)=[O+]\C.N[S-] (dissociation)

24
reactant, positions in Å
C 1.617 0.516 2.295
C 0.339 0.623 1.475
C 0.531 0.083 0.061
C -0.762 -0.061 -0.733
C -1.494 1.253 -0.903
O -1.693 -0.942 -0.133
C -1.188 -2.189 0.318
S -0.437 -0.809 -2.401
N 0.778 0.115 -3.120
H 1.928 -0.524 2.395
H 2.432 1.061 1.819
H 1.481 0.923 3.296
H 0.022 1.665 1.433
H -0.469 0.077 1.967
H 1.033 -0.886 0.103
H 1.199 0.750 -0.490
H -2.417 1.084 -1.454
H -0.875 1.961 -1.453
H -1.736 1.685 0.068
H -0.580 -2.074 1.217
H -2.059 -2.794 0.555
H -0.599 -2.689 -0.450
H 1.674 0.053 -2.661
H 0.516 1.073 -3.291

24
transition state, 55.8 kcal/mol above the reactant
C 1.688 0.729 2.508
C 0.374 0.744 1.741
C 0.515 0.118 0.345
C -0.764 0.100 -0.427
C -1.296 1.353 -1.029
O -1.785 -0.706 0.000
C -1.418 -2.011 0.409
S -0.062 -1.886 -3.266
N 0.634 -0.438 -3.544
H 2.047 -0.291 2.642
H 2.458 1.283 1.969
H 1.580 1.179 3.494
H 0.013 1.769 1.637
H -0.393 0.202 2.298
H 0.923 -0.890 0.447
H 1.251 0.689 -0.228
H -1.999 1.123 -1.830
H -0.484 1.964 -1.427
H -1.833 1.964 -0.294
H -0.843 -1.997 1.336
H -2.345 -2.552 0.573
H -0.837 -2.504 -0.373
H 1.536 -0.375 -3.982
H 0.283 0.386 -3.085

24
product, +52.1 kcal/mol relative to the reactant
C 1.799 0.433 2.413
C 0.530 0.754 1.639
C 0.583 0.204 0.206
C -0.667 0.462 -0.574
C -0.975 1.843 -1.038
O -1.816 -0.208 -0.242
C -1.678 -1.539 0.236
S 0.986 -2.670 -2.444
N 0.112 -1.419 -3.019
H 1.951 -0.644 2.478
H 2.673 0.860 1.921
H 1.759 0.829 3.428
H 0.375 1.833 1.604
H -0.338 0.335 2.154
H 0.812 -0.864 0.235
H 1.412 0.677 -0.326
H -1.770 1.832 -1.782
H -0.090 2.305 -1.471
H -1.314 2.477 -0.208
H -1.211 -1.560 1.222
H -2.684 -1.936 0.308
H -1.089 -2.148 -0.453
H 0.158 -1.178 -3.995
H -0.275 -0.728 -2.383

Bond lengths, start to saddle to product (Å; atoms in order): C4-S8 1.86, 3.53, 4.00


C#CC1(C)OCC1=O → CC1=C=CC(=O)CO1 ([1,3] shift of a group)

14
reactant, positions in Å
C -1.531 -0.696 -2.181
C -0.768 -0.380 -1.304
C 0.138 -0.009 -0.225
C 1.537 -0.556 -0.409
O 0.130 1.425 0.029
C -0.502 1.306 1.321
C -0.464 -0.206 1.185
O -0.720 -1.146 1.868
H -2.201 -0.967 -2.958
H 2.166 -0.249 0.425
H 1.500 -1.642 -0.454
H 1.960 -0.174 -1.335
H 0.101 1.724 2.127
H -1.507 1.730 1.336

14
transition state, 54.3 kcal/mol above the reactant
C -1.787 -0.646 -0.990
C -0.547 -0.474 -1.176
C 0.541 0.043 -0.475
C 1.934 -0.458 -0.456
O 0.337 1.381 -0.066
C -0.768 1.184 0.802
C -0.876 -0.344 0.757
O -0.940 -1.216 1.563
H -2.743 -0.737 -1.465
H 2.358 -0.342 0.540
H 1.954 -1.508 -0.736
H 2.554 0.101 -1.157
H -0.507 1.486 1.815
H -1.670 1.691 0.467

14
product, +1.7 kcal/mol relative to the reactant
C -1.518 -1.024 -0.497
C -0.345 -0.808 -1.088
C 0.623 0.051 -0.714
C 2.090 -0.051 -0.882
O 0.169 1.208 -0.132
C -0.699 0.881 0.965
C -1.619 -0.361 0.827
O -2.403 -0.608 1.709
H -2.417 -1.405 -0.964
H 2.586 0.020 0.086
H 2.352 -0.987 -1.368
H 2.450 0.777 -1.495
H -0.084 0.731 1.853
H -1.348 1.737 1.126

Bond lengths, start to saddle to product (Å; atoms in order): C3-C7 1.55, 1.92, 2.75; C1-C7 3.56, 1.99, 1.48